Easiest reactions found, calculated (electronic energies, gas phase; reactants and products apart; machine-learned potential)

**C=CO.[SiH3]Cl**

| product | reaction energy (kcal/mol) | barrier (kcal/mol) |
|---|---|---|
| OC(Cl)C[SiH3] | +3.6 ± 0.3 | 36.7 ± 0.4 |
| C=CO[SiH2]Cl.[H][H] | -19.4 ± 0.3 | 38.9 ± 0.3 |
| OCC[SiH2]Cl | -29.4 ± 0.4 | 43.9 ± 0.4 |
| CC(O)[SiH2]Cl | -26.1 ± 0.3 | 48.6 ± 0.4 |
| OC([SiH3])CCl | +11.1 ± 0.3 | 57.1 ± 0.4 |

* * *

**C=CO.Cl[SiH2]c1ccco1**

| product | reaction energy (kcal/mol) | barrier (kcal/mol) |
|---|---|---|
| O=CC[C@@H]1C=CO[C@H]1[SiH2]Cl | -8.3 ± 0.7 | 35.3 ± 0.7 |
| C=COC1CC=C([SiH2]Cl)O1 | -3.4 ± 0.7 | 54.9 ± 0.7 |
| C=C(O)C1([SiH2]Cl)C=CCO1 | -4.2 ± 0.7 | 55.3 ± 0.7 |

* * *

**C=CO.CC(=O)[SiH2]Cl**

| product | reaction energy (kcal/mol) | barrier (kcal/mol) |
|---|---|---|
| CC(O)(CC=O)[SiH2]Cl | -22.6 ± 0.6 | 12.5 ± 0.6 |
| C=C(OC(C)O)[SiH2]Cl | -16.3 ± 0.6 | 34.0 ± 0.6 |
| C=CO[SiH](Cl)C(C)=O.[H][H] | -18.8 ± 0.6 | 36.0 ± 0.6 |
| CC(=O)[SiH](Cl)CCO | -29.7 ± 0.6 | 39.0 ± 0.6 |
| C[C@@H](O)[C@@]1(C)O[Si@@H]1Cl | -33.7 ± 0.6 | 45.4 ± 0.6 |

* * *

**C=CO.Cl[SiH2]c1ccc(Cl)cc1**

| product | reaction energy (kcal/mol) | barrier (kcal/mol) |
|---|---|---|
| O[C@@H]1C[C@@H]2C=C(Cl)[C@H]1C=C2[SiH2]Cl | -1.0 ± 0.8 | 35.9 ± 0.9 |
| O[C@@H]1C[C@]2([SiH2]Cl)C=C[C@@]1(Cl)C=C2 | +3.4 ± 0.9 | 36.4 ± 0.8 |
| O=CC[C@@H]1C=C(Cl)C=C[C@H]1[SiH2]Cl | +1.9 ± 0.8 | 40.4 ± 0.8 |
| O=CCC1CC([SiH2]Cl)=CC=C1Cl | -1.6 ± 0.8 | 43.9 ± 0.9 |
| O=CC[C@@H]1C=C([SiH2]Cl)C=C[C@H]1Cl | +0.6 ± 0.9 | 48.3 ± 0.9 |

* * *

**C[SiH2]Cl.O**

| product | reaction energy (kcal/mol) | barrier (kcal/mol) |
|---|---|---|
| C[SiH2]O.Cl | +2.4 ± 0.3 | 20.3 ± 0.3 |
| C[SiH](O)Cl.[H][H] | -21.7 ± 0.3 | 34.6 ± 0.3 |
| C.O[SiH2]Cl | -23.6 ± 0.3 | 42.6 ± 0.3 |

* * *

**O.[SiH3][SiH2]Cl**

| product | reaction energy (kcal/mol) | barrier (kcal/mol) |
|---|---|---|
| O[SiH]([SiH3])Cl.[H][H] | -19.2 ± 0.3 | 33.1 ± 0.3 |
| O[SiH2]Cl.[SiH4] | -24.2 ± 0.3 | 37.3 ± 0.3 |
| O[SiH2][SiH2]Cl.[H][H] | -14.3 ± 0.3 | 39.7 ± 0.3 |
| O[SiH3].[SiH3]Cl | -19.4 ± 0.3 | 39.8 ± 0.3 |

* * *

**CC(C)[SiH2]Cl.O**

| product | reaction energy (kcal/mol) | barrier (kcal/mol) |
|---|---|---|
| CC(C)[SiH2]O.Cl | +3.1 ± 0.4 | 20.7 ± 0.4 |
| CC(C)[SiH](O)Cl.[H][H] | -21.3 ± 0.4 | 34.3 ± 0.4 |
| CCC.O[SiH2]Cl | -24.2 ± 0.4 | 47.9 ± 0.5 |